Computed reactions, easiest found (gas phase, no zero-point energy; reactants and products apart; from a machine-learned potential, ±0.8 kcal/mol)

reaction, barrier, reaction energy (kcal/mol)
CC1(F)NS1.PC1CCN=N1>>CC1=NS1.F.PC1CCN=N1  39  15